Calculated barriers (gas phase, no zero-point energy; closed-shell steps only; ±0.6 kcal/mol)

reaction, barrier (kcal/mol)
CN1CCC=CC1Cl >> CN1C=CC=CC1.Cl  69.4
CN1CCC=CC1Cl >> C/N=C\CC/C=C/Cl  93.8
CN1CCC=CC1Cl >> Cl[C@H]1C[C@@H]2CCN1C2  112.9